Reactions found by calculation (electronic energies, gas phase; closed-shell steps only; machine-learned potential, ±0.6 kcal/mol)

reactant: C1O[C@H:2]([CH3:1])[C@@H:4]2CO[N:3]=C12
product: C(O[CH:2]=[CH2:1])C1=[CH:4]CO[NH:3]1
bonds: broken C1-H5, C2-C4; formed N3-H5
reaction energy: +25.0 kcal/mol
barrier: 67.7 kcal/mol

reactant: C[C@H]1OCC2=N[O:1]C[C@H:2]21
product: CC1OCC2=[C:2]1C[OH+:1][N-]2
bonds: broken C2-H3; formed O1-H3
reaction energy: +56.3 kcal/mol
barrier: 71.2 kcal/mol

reactant: C[C@H]1OC[C:1]2=N[O:2][CH2:3][C@@H:4]12
product: C[C@H]1OC[C@@H:1](N=[O:2])[C:4]1=[CH2:3]
bonds: broken O2-C3, C4-H5; formed C1-H5
reaction energy: +18.3 kcal/mol
barrier: 74.4 kcal/mol

reactant: C[C@H]1OCC2=N[O:1][CH2:2][C@H:3]21
product: CC1OCC(N=[O:1])=[C:3]1[CH3:2]
bonds: broken O1-C2, C3-H4; formed C2-H4
reaction energy: +11.5 kcal/mol
barrier: 74.4 kcal/mol